Loss of ethylene: 12 computed examples (gas phase, electronic energies; products apart; closed-shell steps only; machine-learned potential)

barrier, reaction energy in eV
CCS/C=C(/O)Cl | C=C.OC(Cl)C=S | 2.28 ± 0.02 | 1.05 ± 0.02
C=CN(N)C(C)C#CC | C=C.CC#C/C(C)=N\N | 3.32 ± 0.03 | 0.34 ± 0.03
CCC(=O)C(F)Cl | C=C.O=CC(F)Cl | 3.77 ± 0.02 | 1.49 ± 0.02
CCOCC(N)(N)C[SiH3] | C=C.NC(N)(CO)C[SiH3] | 3.18 ± 0.03 | 0.83 ± 0.03
C=C(C)C(O)(CCC)CSN | C=C.C=C(C)C(C)(O)CSN | 4.12 ± 0.09 | 1.08 ± 0.03
CCC(C#N)NOC | C=C.CONC=C=N | 3.22 ± 0.02 | 2.47 ± 0.02
CC/C(=C\C(=O)O)C(C)Cl | C=C.CC(Cl)/C=C/C(=O)O | 3.40 ± 0.09 | 1.20 ± 0.03
C=CNC(C)=C=C(CC)CC | C=C.C=CNC(C)C#CCC | 2.74 ± 0.04 | 1.35 ± 0.03
CC[C@@](O)(F)/C=N/[C@@H](C)O | C=C.CC(O)N/C=C(\O)F | 2.95 ± 0.03 | 1.61 ± 0.03
CCC/N=C(O)\C=N\O | C=C.C=NC(O)/C=N/O | 2.82 ± 0.03 | 1.62 ± 0.03
C=CO/C(F)=C\C | C=C.C=CC(=O)F | 2.83 ± 0.09 | -0.25 ± 0.02
C/C=C(/C#CN)OCC | C=C.CCC(=O)C#CN | 2.04 ± 0.03 | 0.26 ± 0.03